Computed activation energies (gas phase, electronic energies; relative to separate molecules; closed-shell steps only; ±0.7 kcal/mol)

Start: C#COC=C=C

| product | barrier (kcal/mol) |
|---|---|
| C#CCC=C=O | 20 |
| C=C1C=[C-][O+]=C1 | 25 |
| C#C/C=[O+]\[C-]=C | 54 |

---

Start: C/C(=C/C(N)O)CBr

| product | barrier (kcal/mol) |
|---|---|
| C/C(=C/C=O)CBr.N | 40 |
| C/C(=C/C=N)CBr.O | 50 |

---

Start: CCC(O)(O)OC(O)CS

| product | barrier (kcal/mol) |
|---|---|
| CCC(=O)OC(O)CS.O | 38 |
| CCC(=O)O.OC(O)CS | 43 |
| CCC(O)(O)O.O=CCS | 52 |
| C/C=C(\O)OC(O)CS.O | 77 |

---

Start: C#CC(C)/C=C/N=C(/C)Br

| product | barrier (kcal/mol) |
|---|---|
| CC1=N[C@@H]2[C@H]3[C@H](C)[C@@]32[C@H]1Br | 57 |

---

Start: C=N/C(C)=C(/O)[SiH](C)CC

| product | barrier (kcal/mol) |
|---|---|
| C=C1N(C)[C@@]1(O)[Si@H](C)CC | 70 |
| C.C=[N+]=C=C([O-])[SiH](C)CC | 75 |
| CC[SiH](C)C(=O)/C(C)=N/C | 81 |

---

Start: CC(=S)C1NP1.OC#CC(F)=S

| product | barrier (kcal/mol) |
|---|---|
| CC(=S)C1NP1SC(F)=C=CO | 27 |